Partners for O=C1C=C(Br)C(=O)N1: lowest computed barriers found (gas phase, electronic energies; reactants and products apart; ±3 kJ/mol)

| partner | products | barrier (kJ/mol) | reaction energy (kJ/mol) |
|---|---|---|---|
| nitrone | CN(O)COC1=NC(=O)C(Br)=C1 | 21 | 14 |
| diazomethane | O=C1NC(=O)[C@@]2(Br)N=NC[C@@H]12 | 32 | -149 |
| dimethylborane | CB(C)C1(Br)CC(=O)NC1=O | 37 | -166 |
| hydrogen bromide | O=C1NC(O)(Br)C=C1Br | 67 | 12 |
| N,N-dimethylvinylamine | CC(N(C)C)N1C(=O)C=C(Br)C1=O | 69 | -90 |
| isoprene | CC1=CC[C@@H]2C(=O)NC(=O)[C@]2(Br)C1 | 70 | -194 |
| ammonia | Br.NC1=CC(=O)NC1=O | 95 | -44 |
| hydrogen chloride | O=C1C=C(Br)C(O)(Cl)N1 | 101 | 13 |
| phenol | O=C1NC(=O)[C@]2(Br)[C@@H]3C=C[C@@H](C=C3O)[C@H]12 | 118 | -23 |
| dimethylamine | CN(C)C1(O)C=C(Br)C(=O)N1 | 124 | -13 |
| pyrrole | O=C1C=C(Br)C(OC2C=CCN2)=N1 | 135 | 105 |
| 1-methoxybutadiene | CO[C@@H]1C=CCO[C@]12NC(=O)C=C2Br | 138 | -40 |
| hydrogen fluoride | O=C1C=C(Br)C(O)(F)N1 | 145 | 5 |
| silane | O=C1C=C(Br)C(O[SiH3])N1 | 166 | -120 |